Isomers by computed energy, kcal/mol (electronic energies, gas phase; best shapes found; from a machine-learned potential)

isomer,energy
N[Si](=O)C#CCl,0.0
[NH2+]=[Si-]OC#CCl,30.0 ± 0.4
N[Si]12OC1=C2Cl,45.0 ± 0.4

isomer,energy
C/N=C(O)/N=C(/C)[SiH2]C,0.0
C=C([SiH2]C)N(C)C(=N)O,0.7 ± 0.7
C/N=C(O)/N=C(\C)[SiH2]C,5.5 ± 0.6
C[SiH2]C1(C)N=C(O)N1C,12.5 ± 0.6

isomer,energy
OB(O)/C=C/C=[O+]/[B-](F)(F)F,0.0
OB(O)/C=C/C(F)OB(F)F,9.7 ± 0.8
OB(O)C1C=C[O+]1[B-](F)(F)F,24.8 ± 0.8
OB1OC1C/C=[O+]/[B-](F)(F)F,35.6 ± 0.8

isomer,energy
C#C[SiH](O)NC=S,0.0
C#C[SiH](O)/N=C/S,14.3 ± 0.5
C#C[Si-](O)/[NH+]=C/S,51.1 ± 0.5

isomer,energy
CC[C@@H](C)C[C@H](P)[Si@@H](N)S,0.0
CC[C@@H](C)C[C@@](N)(P)[SiH2]S,34.2 ± 0.7
CCC(C)CC([SiH2]S)=[PH2]N,39.4 ± 0.7

isomer,energy
CCC(C)CB/C(C)=C/N,0.0
C/C(BCCC(C)C)=C\N,0.3 ± 0.7
CCC(C)(C)B/C(C)=C/N,3.4 ± 0.7
CCC(C)(C)BC(C)C=N,14.3 ± 0.7
CCC(C)(C)B1[C@@H](C)[C@@H]1N,30.4 ± 0.7

isomer,energy
N=CCN(C=O)SC=S,0.0
S=CSN1CC=NOC1,42.3 ± 0.6
C=NCC(N=O)SC=S,58.8 ± 0.7
C=[N+](C/C=N\[O-])SC=S,88.9 ± 0.6
[S+]#CSN1CC[N-]OC1,92.4 ± 2.1

isomer,energy
CC(N)(F)C(F)=S,0.0
C[C@@]1(F)S[C@@]1(N)F,5.9 ± 0.5
C[C@@]1(F)N[C@]1(F)S,21.0 ± 0.5

isomer,energy
COC1CN(O)PN1,0.0
COC(/C=N/O)NP,12.4 ± 0.6
COC(CN=O)NP,26.3 ± 0.6
CO[C-]1CNO[PH2]=[NH+]1,50.4 ± 0.6

isomer,energy
CCC(=N)C1(C#N)CCOC1,0.0
C=CC(C#N)(CO)C(=N)CC,10.3 ± 0.8
C=C[C@@]1(C#N)CO[C@@]1(N)CC,14.2 ± 0.8
C=CC1(C(=N)CC)COC1=N,18.4 ± 0.8
C=CC1(CO)C(=N)N=C1CC,24.5 ± 0.8